Loss of hydrogen bromide, calculated barrier and reaction energy (gas phase, no zero-point energy; products apart; closed-shell steps only)

barrier, reaction energy in kJ/mol
C[C@@H]1[C@H](N)OC(=O)C[C@]1(C)Br → Br.CC1=CC(=O)N[C@H](O)[C@H]1C: 313 ± 3, 40 ± 3
CC#CC(C)C(=N)Br → Br.CC#CC(C)C#N: 157 ± 2, 29 ± 3
N#C[C@@H](N)C1=C=NC[C@H](Br)N1 → Br.N#CC(N)C1=C=NCC=N1: 140 ± 3, 89 ± 3
CNOC(C)(Br)NO → Br.CNO/C(C)=N\O: 76 ± 3, 49 ± 3
C=CP/C(Br)=C\C(C)(C)F → Br.C=CP=C=CC(C)(C)F: 226 ± 3, 94 ± 3
C/C(Br)=C\C1CCCC1 → Br.C=C=CC1CCCC1: 270 ± 3, 138 ± 3
CO[C@@](N)(O)N[C@H](O)Br → Br.COC(N)(O)NC=O: 22 ± 3, -9 ± 3
C=N[C@@H](C[C@@H](N)Br)SC → Br.C=NC(/C=C\N)SC: 110 ± 3, 92 ± 3
OC1(Br)CS1 → Br.O=C1CS1: 133 ± 2, 37 ± 2
C=C=C(N)C(C)(C)Br → Br.C=C=C(N)C(=C)C: 166 ± 2, 87 ± 2